Loss of hydrogen cyanide: 6 computed examples (gas phase, no zero-point energy; products apart; closed-shell steps only; ±2 kJ/mol)

(barrier, reaction energy; kJ/mol)
C=NCC(=S)C#CN | C#N.C=C(S)C#CN | 166 | 25
C=C(F)C(C=N)CF | C#N.C/C(F)=C/CF | 176 | 26
C=C(F)C(C=N)CF | C#N.C/C(F)=C\CF | 187 | 29
N=CC(S)/C(CN)=N\O | C#N.NC/C(=C/S)NO | 223 | 83
CCOC(=N)C#CC=N | C#CC(=N)OCC.C#N | 412 | 44
N=CCCCCCN | C#N.CCCCCN | 425 | 35